Isomers, calculated energies in kcal/mol (gas phase, electronic energies; best shapes found; ±0.6 kcal/mol)

isomer,energy
N#C[C@]1(F)O[C@H](O)C[C@H]1Br,0
C[C@@H](Br)[C@](F)(C#N)OC=O,2
N=C1O[C@@H]2C[C@@H](Br)[C@@]1(F)O2,5
N#C[C@@](O)(F)[C@H](Br)CC=O,6

isomer,energy
N=C1C[C@H](O)N2C[C@@H]12,0
N=C(CC=O)C1CN1,8
N[C@@]12C[C@H](O)N3[C@@H]1[C@H]32,29

isomer,energy
ClC1=CCC=C1Br,0
Cl/C=C1/CC=C1Br,27
C=CC(Br)=C=CCl,33
Cl[C@H]1[C@@H]2C=C[C@]12Br,49
Cl/C=C1/[C@H]2C[C@@]12Br,55
ClCC1=CC=C1Br,60
ClCC12CC1=C2Br,74

isomer,energy
N#CCPN,0
N=C/C=P/N,13
N=C=CPN,24

isomer,energy
CC1(F)CC(=O)CN1,0
CC1(F)C=C(O)CN1,12
CNC(C)(F)C=C=O,25
C[C@]1(F)C[C@@]2(O)CN21,43

isomer,energy
CC1=NC(=O)CC1N,0
CC1=CNCC(O)=N1,9
CC(=O)/N=C(/C)C=N,14
C=C(C=N)/N=C(\C)O,19
CC1(C=N)CC(O)=N1,27
C=C(O)/N=C(/C)C=N,30
CC(=C=N)/N=C(\C)O,30